Easiest computed reactions found for O=C/C=C/Oc1ccccc1, by partner (gas phase, electronic energies; reactants and products apart; closed-shell steps only; from a machine-learned potential, ±0.6 kcal/mol)

- performic acid → O=C/C=C/O[C@@]12C=CC=C[C@@H]1O2.O=CO (barrier 28.4 kcal/mol, reaction energy -23.7 kcal/mol)
- 1,3-butadiene → C1=CCC(/C=C/Oc2ccccc2)OC1 (barrier 34.3 kcal/mol, reaction energy -19.2 kcal/mol)
- vinyl alcohol → O=CCC(C=O)COc1ccccc1 (barrier 35.3 kcal/mol, reaction energy -26.6 kcal/mol)
- trimethylphosphine → CP(C)CC(/C=C\O)Oc1ccccc1 (barrier 49.3 kcal/mol, reaction energy -10.7 kcal/mol)
- hydrogen cyanide → N#CO/C=C\COc1ccccc1 (barrier 58.3 kcal/mol, reaction energy +6.6 kcal/mol)